Computed reactions, easiest found (gas phase, electronic energies; reactants and products apart; closed-shell steps only; ±0.7 kcal/mol)

product, barrier, reaction energy (kcal/mol)

C[C@@]1(O)C[C@@H](N)CC(N)=N1
CC(=O)CC(N)CC(=N)N	44.2	7.7
C[C@@]1(O)C[C@@H](N)CC(=N)N1	47.8	1.9  ([1,3] hydrogen shift)
CC1=NC(=N)CC(N)C1.O	59.7	16.3  (loss of water)
CC1=CC(N)CC(N)=N1.O	67.0	14.5  (loss of water)
CC(=O)/N=C(/N)CC(C)N	84.8	-0.9
C.NC1=NC(=O)CC(N)C1	87.7	4.3  (loss of methane)
C/C(N)=N\C(C)(O)CC=N	107.5	20.8

* * *

C=C1NC2CN12.CC(=O)C(=O)S
C=C(C(=O)S)N1CC1NC(C)=O	62.6	-50.0